Calculated reaction path (gas phase, electronic energies; machine-learned potential, ±0.8 kcal/mol)

CC(=O)C[C@@H]1C=CCC[C@@H]1S → C[C@]1(O)C[C@@H]2C=CCC[C@@H]2S1

25
reactant, positions in Å
C 1.212 1.668 0.437
C 0.059 1.365 -0.163
C -0.877 0.295 0.333
C -0.160 -0.681 1.273
C 0.615 0.123 2.316
C 1.706 0.972 1.670
C -1.725 -0.370 -0.762
C -1.045 -1.162 -1.865
C -0.097 -0.445 -2.788
O -1.322 -2.332 -2.029
S 1.031 -1.802 0.456
H 1.832 2.454 0.022
H -0.249 1.925 -1.039
H -1.620 0.797 0.967
H -0.899 -1.310 1.769
H 1.039 -0.545 3.064
H -0.098 0.780 2.822
H 2.070 1.710 2.386
H 2.572 0.353 1.414
H -2.439 -1.046 -0.293
H -2.297 0.422 -1.256
H 0.775 -0.111 -2.228
H 0.208 -1.121 -3.582
H -0.577 0.437 -3.212
H 0.137 -2.673 -0.022

25
transition state, 37 kcal/mol above the reactant
C 1.197 1.708 0.555
C -0.005 1.514 0.010
C -0.948 0.417 0.422
C -0.242 -0.643 1.280
C 0.659 0.018 2.317
C 1.749 0.855 1.657
C -1.622 -0.270 -0.763
C -0.735 -1.145 -1.633
C -0.005 -0.508 -2.770
O -1.030 -2.402 -1.718
S 0.711 -1.707 0.151
H 1.816 2.519 0.190
H -0.351 2.185 -0.770
H -1.747 0.867 1.024
H -0.991 -1.263 1.775
H 1.100 -0.737 2.968
H 0.035 0.666 2.939
H 2.235 1.487 2.402
H 2.527 0.202 1.251
H -2.419 -0.915 -0.395
H -2.073 0.483 -1.418
H 0.433 0.443 -2.478
H 0.759 -1.181 -3.147
H -0.734 -0.329 -3.567
H -0.466 -2.558 -0.590

25
product, -10 kcal/mol relative to the reactant
C 1.052 1.855 0.452
C -0.177 1.605 -0.000
C -1.027 0.446 0.441
C -0.246 -0.551 1.303
C 0.751 0.130 2.231
C 1.742 1.004 1.475
C -1.590 -0.359 -0.727
C -0.504 -1.274 -1.310
C 0.288 -0.645 -2.437
O -1.056 -2.455 -1.858
S 0.581 -1.678 0.126
H 1.593 2.708 0.058
H -0.617 2.266 -0.740
H -1.863 0.840 1.029
H -0.948 -1.140 1.895
H 1.277 -0.614 2.831
H 0.176 0.753 2.924
H 2.286 1.639 2.175
H 2.489 0.381 0.976
H -2.395 -1.000 -0.360
H -2.006 0.277 -1.511
H 0.712 0.307 -2.125
H 1.093 -1.312 -2.737
H -0.373 -0.490 -3.290
H -1.383 -2.988 -1.129

Changing bonds at start, saddle and product (Å; atoms numbered as listed): S11-H25 1.34, 1.63, 2.67; C8-S11 3.18, 2.36, 1.85; O10-H25 2.50, 1.27, 0.96